Computed reactions, easiest found (gas phase, electronic energies; products apart; from a machine-learned potential, ±3 kJ/mol)

reaction, reaction energy, barrier (kJ/mol)
CN(S)C(Cl)(NO)PO -> CN(S)/C(NO)=P/O.Cl | 40 | 66